Lowest calculated barriers found (gas phase, no zero-point energy; relative to separate molecules; ±0.8 kcal/mol)

reactant: C#CN(O)C=C.CC(O)(Cl)CS
product: C=CN(O)[C]CSCC(C)(O)Cl
barrier: 25.2 kcal/mol
reaction energy: -13.6 kcal/mol

reactant: C#CN(O)C=C.CC(O)(Cl)CS
product: C=CN(O)C(=C)SCC(C)(O)Cl
barrier: 31.7 kcal/mol
reaction energy: -42.4 kcal/mol

reactant: C#CN(O)C=C.CC(O)(Cl)CS
product: C=CN(O)[C]CCC(O)(Cl)CS
barrier: 63.1 kcal/mol
reaction energy: -12.4 kcal/mol